Easiest reactions found, calculated (gas phase, electronic energies; relative to the pair in contact; products in contact; from a machine-learned potential, ±0.5 kcal/mol)

{
 "reactant": "CC(=O)OC(=O)CCl.[N-]=[N+]=[N-]",
 "reactions_kcal_mol": [
  {
   "product": "CC(=O)OC(=O)CN=[N+]=[N-].[Cl-]",
   "barrier": 11.9,
   "reaction_energy": -16.8,
   "type": "substitution at carbon"
  },
  {
   "product": "CC(=O)O/C([O-])=C/Cl.[N-]=[N+]=N",
   "barrier": 13.1,
   "reaction_energy": 12.1,
   "type": "hydrogen transfer between molecules"
  }
 ]
}

{
 "reactant": "C[O-].FCC1CO1",
 "reactions_kcal_mol": [
  {
   "product": "CO.FC[C-]1CO1",
   "barrier": 8.7,
   "reaction_energy": 8.3,
   "type": "hydrogen transfer between molecules"
  },
  {
   "product": "COCC([O-])CF",
   "barrier": 9.6,
   "reaction_energy": -24.5
  },
  {
   "product": "COCC1CO1.[F-]",
   "barrier": 13.8,
   "reaction_energy": -19.5,
   "type": "substitution at carbon"
  },
  {
   "product": "CO.[O-]/C=C\\CF",
   "barrier": 40.0,
   "reaction_energy": -46.2
  },
  {
   "product": "C=COCOC.[F-]",
   "barrier": 61.1,
   "reaction_energy": -26.0
  }
 ]
}